Isomers, calculated energies in kJ/mol (gas phase, electronic energies; best shapes found; machine-learned potential, ±3 kJ/mol)

isomer,energy
O=[N+]([O-])C1CCCC1,0
O=NOC1CCCC1,12
[O-][N+](O)=C1CCCC1,44
[O-][N+]1=CCCCCO1,102

isomer,energy
CC(C)[C@@H]1CC[C@@H](N)C1,0
CC(C)C(C)CCC=N,51
CCC(CC=N)C(C)C,51

isomer,energy
O=C1OCSC=C1O,0
O=C1CSCOC1=O,23
C=C(O)C(=O)OC=S,48

isomer,energy
CC(=O)O[C@@H]1CBC[C@@H](F)C1,0
C[C@]1(O)O[C@@H]2CBC[C@@]1(F)C2,31
CC(=O)[C@@]1(F)CBC[C@@H](O)C1,45
CC(=O)C(C)(F)CBCC=O,82
C=C(O)[C@@]1(F)CBC[C@@H](O)C1,94